Loss of hydrogen cyanide, calculated reaction energy (gas phase, electronic energies; products apart; closed-shell steps only; from a machine-learned potential, ±0.6 kcal/mol)

reaction energy in kcal/mol
C=NO/C(C)=C(/OC)C([SiH3])S | C#N.CO[C@H](C(C)=O)[C@@H]([SiH3])S | -37.6
CN(C=N)/C(Cl)=N/CF | C#N.C/N=C(\Cl)NCF | 9.0
CN(S)PC#N | C#N.C[N+](=P)[S-] | 30.4
C=C=C(CC)C(C)N=C | C#N.C=C/C(=C/C)CC | -12.1
C=NC(=O)C#CC(=C)N | C#N.C=C(N)C=C=C=O | 5.0
C=N[C@H](ON)C1=C[C@H](C)O1 | C#N.CC1C/C(=C\ON)O1 | 1.5
CC1(C)C=NOC1=O | C#N.CC1(C)OC1=O | 13.6
C=NC(C)/C(=N\O)NO | C#N.CC=C(NO)NO | 18.3
CC[C@H](CCl)O[C@H](C)OC#N | C#N.CCC(CCl)OC(C)=O | -14.7
C=N[C@H]1O[C@@](C)(S)CC[C@@H]1C | C#N.C[C@H]1CC[C@](C)(S)OC1 | 4.4
CPCC(C)(C=N)CC=O | C#N.CPCC(C)CC=O | 9.4